Substituent effects on [R][SiH2]Cl with hydrogen cyanide (addition), calculated (gas phase, electronic energies; relative to separate molecules; lowest routes found; from a machine-learned potential)

R = tert-butyl: C#N.CC(C)(C)[SiH2]Cl → C=N[SiH](Cl)C(C)(C)C

barrier, reaction energy (kJ/mol)
- 2-thienyl  167 ± 3  -110 ± 3
- mercapto  172 ± 2  -104 ± 1
- allyl  173 ± 2  -108 ± 2
- 4-cyanophenyl  174 ± 4  -110 ± 4
- aminomethyl  175 ± 2  -105 ± 2
- carboxy  176 ± 2  -104 ± 2
- isopropyl  177 ± 2  -108 ± 2
- ethyl  178 ± 2  -108 ± 2
- H  178 ± 2  -104 ± 1
- tert-butyl  184 ± 3  -108 ± 2
- fluoro  185 ± 2  -109 ± 1
- cyano  186 ± 2  -105 ± 2
- ethynyl  187 ± 2  -105 ± 2
- acetamido  193 ± 2  -104 ± 2
- formyl  194 ± 2  -101 ± 2
- carbamoyl  197 ± 2  -100 ± 2
- hydroxy  200 ± 1  -110 ± 1
- trimethylsilyl  203 ± 3  -105 ± 2
- cyanomethyl  206 ± 2  -111 ± 2
- carboxymethyl  210 ± 2  -108 ± 2
- silyl  213 ± 2  -103 ± 1